Isomers, calculated energies in kcal/mol (gas phase, no zero-point energy; best shapes found; from a machine-learned potential, ±0.6 kcal/mol)

| isomer | energy |
|---|---|
| C=C(CC=N)OC#CCl | 0 |
| N=CCC1=[O+][C-]=C(Cl)C1 | 9 |
| N=CC[C@@]12C[C@]1(Cl)[C]O2 | 29 |

---

| isomer | energy |
|---|---|
| N[C@@H]1CC=C=C[C@H](N)C1 | 0 |
| C#CCCC(N)CC=N | 1 |
| C#CCCC(N)/C=C/N | 1 |